Computed reactions and their energies (gas phase, no zero-point energy; products apart; closed-shell steps only; machine-learned potential, ±0.6 kcal/mol)

reaction, reaction energy (kcal/mol)
C=CN(C)C(CC)CO>>C/C=N\C.CC/C=C/O  14.4
C=CN(C)C(CC)CO>>C/C=C\CO.C/C=N/C  15.2
C=CN(C)C(CC)CO>>C=CN(C)C(=C)CC.O  5.7
C=CN(C)C(CC)CO>>C=CN(C)CCC.C=O  18.9